Computed activation energies (gas phase, electronic energies; closed-shell steps only)

Reactions of C=C(N)P(C)C
  CC(=N)P(C)C   barrier 62 ± 1 kcal/mol
  CP1CC1(C)N   barrier 70 ± 1 kcal/mol
  C.CP1CC1=N   barrier 84 ± 1 kcal/mol

Reactions of C/C=C(/OCC)SNC
  C=N.CCOC(=S)CC   barrier 37 ± 1 kcal/mol
  C=C.CCC(=O)SNC   barrier 45 ± 1 kcal/mol
  C=CC(=S)OCC.CN   barrier 57 ± 2 kcal/mol
  C/C=C(/O)SNC.C=C   barrier 69 ± 1 kcal/mol
  CCC(C)C(=O)SNC   barrier 71 ± 2 kcal/mol

Reactions of CNC(O)=C=O
  C=[NH+]/C(O)=C/[O-]   barrier 34 ± 1 kcal/mol

Reactions of C=CC1CCN(C)C1=S
  CN1CCC2=C1SCC2   barrier 65 ± 1 kcal/mol
  C=CC1=C(S)N(C)CC1   barrier 67 ± 1 kcal/mol
  CN1CCC2=CCSC21   barrier 75 ± 1 kcal/mol
  C=CC1=C([S-])[NH+](C)CC1   barrier 76 ± 1 kcal/mol
  C#C.CN1CCC=C1S   barrier 81 ± 1 kcal/mol
  C=CC(C=S)C/C=N/C   barrier 89 ± 1 kcal/mol
  C=CC([C]S)CCN=C   barrier 106 ± 1 kcal/mol

Reactions of C=C=C[C@H]1OC[C@@H]1C
  C=C/C=C\C(C)C=O   barrier 52 ± 1 kcal/mol

Reactions of CC(=O)OC(O)Cc1ccc(C#N)cc1
  CC(=O)O.N#Cc1ccc(/C=C/O)cc1   barrier 46 ± 1 kcal/mol
  CC(=O)OC=O.Cc1ccc(C#N)cc1   barrier 87 ± 1 kcal/mol